Lowest calculated barriers found (electronic energies, gas phase; reactants and products apart; closed-shell steps only; machine-learned potential)

reactant: C=C1S[C@](C)(O)O[C@@H](N)[C@@H]1C
product: CC(=O)O[C@@H](N)[C@H](C)C(C)=S
barrier: 1.22 ± 0.03 eV
reaction energy: -0.53 ± 0.03 eV

reactant: C=C1S[C@](C)(O)O[C@@H](N)[C@@H]1C
product: C=C(S)[C@@H](C)[C@H](N)OC(C)=O
barrier: 1.55 ± 0.03 eV
reaction energy: -0.27 ± 0.03 eV

reactant: C=C1S[C@](C)(O)O[C@@H](N)[C@@H]1C
product: C=C(SC(C)=O)[C@@H](C)[C@H](N)O
barrier: 2.06 ± 0.03 eV
reaction energy: 0.00 ± 0.03 eV

reactant: C=C1S[C@](C)(O)O[C@@H](N)[C@@H]1C
product: C=C(O)O[C@@H](N)[C@H](C)C(C)=S
barrier: 2.57 ± 0.03 eV
reaction energy: 0.72 ± 0.03 eV

reactant: C=C1S[C@](C)(O)O[C@@H](N)[C@@H]1C
product: C=C1O[C@@H](N)[C@H](C)C(=C)S1.O
barrier: 2.76 ± 0.03 eV
reaction energy: 0.89 ± 0.03 eV

reactant: C/C(=C\S)CN.C=C=C(N)OC
product: CO/C(N)=C(/C)S/C=C(\C)CN
barrier: 2.03 ± 0.04 eV
reaction energy: -1.68 ± 0.04 eV

reactant: C[SiH2]CC1CSNO1
product: C[SiH2]CC1CS(=N)O1
barrier: 1.79 ± 0.09 eV
reaction energy: -0.13 ± 0.02 eV

reactant: C[SiH2]CC1CSNO1
product: C[Si@H]1C[C@H]2CSN1O2.[H][H]
barrier: 2.25 ± 0.02 eV
reaction energy: 0.10 ± 0.02 eV

reactant: C[SiH2]CC1CSNO1
product: C[SiH2]/C=C/CSNO
barrier: 2.57 ± 0.02 eV
reaction energy: 0.48 ± 0.02 eV

reactant: C[SiH2]CC1CSNO1
product: C.C1[SiH2]N2OC1CS2
barrier: 2.98 ± 0.03 eV
reaction energy: -0.07 ± 0.02 eV